Computed barriers for different R in [R]C=CO with phosphaethene (addition) (gas phase, electronic energies; relative to separate molecules; lowest routes found; from a machine-learned potential, ±0.6 kcal/mol)

R = tert-butyl: C=P.CC(C)(C)/C=C\O → CPO/C=C\C(C)(C)C

| R | barrier relative to R = H (kcal/mol) | reaction energy (kcal/mol) |
|---|---|---|
| difluoromethyl | 0.9 | -33.4 |
| H | 0.0 | -33.9 |
| methoxycarbonyl | 9.5 | -23.6 |
| 2-oxopropyl | 3.1 | -31.4 |
| trifluoromethoxy | 1.3 | -31.7 |
| ethynyl | 2.3 | -30.8 |
| tert-butyl | -0.7 | -35.8 |
| 4-pyridyl | -0.3 | -35.3 |
| propynyl | 1.8 | -30.6 |
| cyano | 1.3 | -31.9 |
(R = H: 29.7 kcal/mol)